Computed reactions, easiest found (gas phase, no zero-point energy; reactants and products apart; closed-shell steps only)

# C=C(SCC)B(C)S
1. CCSC1(C)SB1C; activation energy 37.8 ± 0.6 kcal/mol, ΔE = +6.2 ± 0.6 kcal/mol
2. C=C.CB(S)C(C)=S; activation energy 46.7 ± 0.6 kcal/mol, ΔE = +24.1 ± 0.6 kcal/mol
3. C=CSCCB(C)S; activation energy 59.3 ± 0.6 kcal/mol, ΔE = +5.6 ± 0.6 kcal/mol
4. C=C.C=C(S)B(C)S; activation energy 73.1 ± 2.1 kcal/mol, ΔE = +25.5 ± 0.6 kcal/mol
5. CB(S)C1CCCS1; activation energy 84.8 ± 0.6 kcal/mol, ΔE = -15.9 ± 0.6 kcal/mol

* * *

# C=C(C)C[N+](=C)[BH2-]C
1. CBN1CCC(C)C1; activation energy 48.4 ± 0.7 kcal/mol, ΔE = -48.8 ± 0.6 kcal/mol
2. C#[N+][BH2-]C.C=C(C)C; activation energy 55.1 ± 0.6 kcal/mol, ΔE = +18.3 ± 0.6 kcal/mol
3. C=C(C)C.C=NBC; activation energy 82.0 ± 0.6 kcal/mol, ΔE = -8.3 ± 0.6 kcal/mol

* * *

# C[C@@H](CS[C@@H](C)O)ON
1. CC(CS)ON.CC=O; activation energy 50.1 ± 0.6 kcal/mol, ΔE = +13.6 ± 0.6 kcal/mol
2. C=CO.CC(CS)ON; activation energy 65.6 ± 0.7 kcal/mol, ΔE = +22.8 ± 0.6 kcal/mol
3. C=CSCC(C)ON.O; activation energy 74.6 ± 0.6 kcal/mol, ΔE = +16.3 ± 0.6 kcal/mol
4. C=C(C)ON.CC(O)S; activation energy 79.0 ± 0.6 kcal/mol, ΔE = +19.4 ± 0.6 kcal/mol

* * *

# CCC1=C(O)C(C)CS1
1. CC[C@@H]1SC[C@@H](C)C1=O; activation energy 63.4 ± 0.6 kcal/mol, ΔE = -10.5 ± 0.6 kcal/mol
2. CCC1=C(O)[C-](C)C[SH+]1; activation energy 63.7 ± 0.6 kcal/mol, ΔE = +56.2 ± 0.6 kcal/mol
3. C=C(C)C(O)C(=S)CC; activation energy 79.5 ± 0.6 kcal/mol, ΔE = +17.4 ± 0.6 kcal/mol
4. CCCSC(=C=O)CC; activation energy 86.7 ± 0.7 kcal/mol, ΔE = +13.1 ± 0.6 kcal/mol
5. CC/C=C(\O)C(C)C=S; activation energy 88.3 ± 2.1 kcal/mol, ΔE = +18.4 ± 0.6 kcal/mol

* * *

# C/N=C(/S)Cl.O=CC1CCC1
1. C/N=C(\Cl)SC(O)C1CCC1; activation energy 34.2 ± 0.8 kcal/mol, ΔE = -19.6 ± 0.8 kcal/mol
2. C=N[C@@](S)(Cl)[C@@H](O)C1CCC1; activation energy 38.7 ± 0.8 kcal/mol, ΔE = -9.4 ± 0.8 kcal/mol
3. C=NC(S)(Cl)OCC1CCC1; activation energy 43.6 ± 0.8 kcal/mol, ΔE = -0.2 ± 0.8 kcal/mol
4. OC(C/N=C(/S)Cl)C1CCC1; activation energy 76.8 ± 0.8 kcal/mol, ΔE = -17.2 ± 0.8 kcal/mol

* * *

# C/C=C/OCC=S
1. C=CSC(C)C=O; activation energy 25.1 ± 0.5 kcal/mol, ΔE = -17.3 ± 0.5 kcal/mol
2. C=CS.CC=C=O; activation energy 48.8 ± 0.5 kcal/mol, ΔE = +6.8 ± 0.5 kcal/mol
3. C=C=S.CCC=O; activation energy 57.6 ± 0.5 kcal/mol, ΔE = +5.0 ± 0.5 kcal/mol
4. C/C=C/O/C=C/S; activation energy 58.8 ± 0.5 kcal/mol, ΔE = +0.4 ± 0.5 kcal/mol